[R]C[Si](C)(C)Cl with boron trifluoride: calculated barriers against R (electronic energies, gas phase; relative to separate molecules; closed-shell steps only; lowest routes found; ±3 kJ/mol)

R = ethyl: CCC[Si](C)(C)Cl.FB(F)F → CCC(B(F)F)[Si](C)(C)Cl.F

barrier, kJ/mol
C[Si](C)(C)Cl.FB(F)F → C[Si](C)(Cl)CB(F)F.F: 234
C[Si](C)(Cl)CCCl.FB(F)F → C[Si](C)(Cl)C(CCl)B(F)F.F: 243
C=CC[Si](C)(C)Cl.FB(F)F → C=CC(B(F)F)[Si](C)(C)Cl.F: 241
CCC[Si](C)(C)Cl.FB(F)F → CCC(B(F)F)[Si](C)(C)Cl.F: 235
COC[Si](C)(C)Cl.FB(F)F → COC(B(F)F)[Si](C)(C)Cl.F: 244